Calculated reactions (electronic energies, gas phase; closed-shell steps only)

Reactant: C=C[C@H]1[C@@H]2[C@H]1[C@H]2S(C)(=O)=O
Product: C/C=C\C1C=C1S(C)(=O)=O
Barrier: 50.7 ± 0.7 kcal/mol


Reactant: CC1(O)O/C(=C(\P)Cl)OS1
Product: CC(O)=S=O.O=C=C(P)Cl
Barrier: 27.7 ± 0.7 kcal/mol

Reactant: CC1(O)O/C(=C(\P)Cl)OS1
Product: CC(=O)O/C(OS)=C(\P)Cl
Barrier: 37.9 ± 0.7 kcal/mol

Reactant: CC1(O)O/C(=C(\P)Cl)OS1
Product: C=C(O)SOC(=O)C(P)Cl
Barrier: 38.1 ± 0.8 kcal/mol


Reactant: C=C(OC)C1=NNO1
Product: C=C(OC)C(=O)N=N
Barrier: 18.7 ± 0.6 kcal/mol

Reactant: C=C(OC)C1=NNO1
Product: C=C(OC)[C-]1[NH+]=NO1
Barrier: 48.6 ± 0.6 kcal/mol


Reactant: [SiH3][C@H]1[C@@H]2[C@@H](Br)[C@@H]12
Product: [SiH3]/C=C\C=C\Br
Barrier: 40.5 ± 0.4 kcal/mol

Reactant: [SiH3][C@H]1[C@@H]2[C@@H](Br)[C@@H]12
Product: Br[C@@H]1[C@@H]2C[SiH2][C@H]12
Barrier: 57.2 ± 0.4 kcal/mol


Reactant: N/C=C\[SiH2]C(=O)F
Product: N/C=C\[SiH2]F.[C-]#[O+]
Barrier: 20.0 ± 0.5 kcal/mol

Reactant: N/C=C\[SiH2]C(=O)F
Product: F.N/C=C\[SiH]=C=O
Barrier: 46.0 ± 0.5 kcal/mol

Reactant: N/C=C\[SiH2]C(=O)F
Product: N=C[C@@H]1[SiH2][C@@]1(O)F
Barrier: 50.9 ± 0.5 kcal/mol

Reactant: N/C=C\[SiH2]C(=O)F
Product: N=CC[SiH2]C(=O)F
Barrier: 61.6 ± 0.5 kcal/mol

Reactant: N/C=C\[SiH2]C(=O)F
Product: N/C=C\[SiH]=C(\O)F
Barrier: 72.6 ± 0.5 kcal/mol


Reactant: C=C(C/C(S)=C\C)OC
Product: C/C=C1\CC(C)(OC)S1
Barrier: 39.4 ± 0.6 kcal/mol

Reactant: C=C(C/C(S)=C\C)OC
Product: C=C(C)OC.CC=C=S
Barrier: 41.3 ± 0.6 kcal/mol

Reactant: C=C(C/C(S)=C\C)OC
Product: C=C(CC(=S)CC)OC
Barrier: 56.6 ± 0.6 kcal/mol

Reactant: C=C(C/C(S)=C\C)OC
Product: C/C=C1\CC(OC)CS1
Barrier: 62.4 ± 2.1 kcal/mol

Reactant: C=C(C/C(S)=C\C)OC
Product: CO[C@@]12C[C@H](C)[C@]1(S)C2
Barrier: 72.9 ± 2.1 kcal/mol

Reactant: C=C(C/C(S)=C\C)OC
Product: C=C(S)C(C)C.C=C=O
Barrier: 77.7 ± 0.6 kcal/mol


Reactant: C[Si](C)(C)[C@@H]1[C@@H]2C[C@@H]21
Product: C=C/C=C\[Si](C)(C)C
Barrier: 39.9 ± 0.6 kcal/mol

Reactant: C[Si](C)(C)[C@@H]1[C@@H]2C[C@@H]21
Product: C=C/C=C/[Si](C)(C)C
Barrier: 41.2 ± 0.6 kcal/mol

Reactant: C[Si](C)(C)[C@@H]1[C@@H]2C[C@@H]21
Product: C[Si]1(C)CC1C1CC1
Barrier: 75.8 ± 2.1 kcal/mol

Reactant: C[Si](C)(C)[C@@H]1[C@@H]2C[C@@H]21
Product: C.C=[Si](C)[C@@H]1[C@@H]2C[C@@H]21
Barrier: 93.3 ± 0.6 kcal/mol

Reactant: C[Si](C)(C)[C@@H]1[C@@H]2C[C@@H]21
Product: C1[C@H]2C[C@@H]12.C=[Si](C)C
Barrier: 97.5 ± 0.7 kcal/mol


Reactant: OC/C(=C/F)CCCl
Product: C=C/C(=C\F)CO.Cl
Barrier: 61.0 ± 0.6 kcal/mol

Reactant: OC/C(=C/F)CCCl
Product: C=C(CCCl)C(O)F
Barrier: 67.6 ± 0.6 kcal/mol

Reactant: OC/C(=C/F)CCCl
Product: O=CC(CF)CCCl
Barrier: 70.1 ± 0.6 kcal/mol

Reactant: OC/C(=C/F)CCCl
Product: C=O.F/C=C/CCCl
Barrier: 79.5 ± 2.1 kcal/mol

Reactant: OC/C(=C/F)CCCl
Product: C=O.F/C=C\CCCl
Barrier: 87.9 ± 0.6 kcal/mol